OC1CS1 with 5 partners: lowest calculated barriers found (electronic energies, gas phase; relative to the pair in contact; products in contact; machine-learned potential, ±2 kJ/mol)

| partner | products | barrier (kJ/mol) | reaction energy (kJ/mol) |
|---|---|---|---|
| methanethiolate | CS.O=CC[S-] | 10 | -28 |
| acetaldehyde enolate | C=COCC(O)[S-] | 34 | -84 |
| chloride | OC(Cl)C[S-] | 90 | 41 |
| acetylium | CC(=O)OC1C[SH+]1 | 97 | -73 |
| bromide | C=CO.[S-]Br | 161 | 92 |